[1,3] hydrogen shift, calculated barrier (gas phase, no zero-point energy; closed-shell steps only; machine-learned potential)

(barrier; kcal/mol)
O=C(CO)C1CO1 | O/C=C(/O)C1CO1 | 73.5 ± 0.3
CC(=N)C(N)(F)C(C)C | CC(=N)C([NH3+])(F)[C-](C)C | 76.0 ± 0.6
O=C(C1CCC1)C1CO1 | O/C(=C1\CO1)C1CCC1 | 71.4 ± 0.4
O/C=C1\CCON1 | O=CC1CCON1 | 61.8 ± 0.5
C=C(CCO)SCF | C=C([CH-]CO)[SH+]CF | 87.3 ± 0.6
C/N=C1\O[C@H]2CCC[C@@H]12 | CNC1=C2CCCC2O1 | 88.4 ± 0.6